Loss of ethane, calculated barrier (gas phase, no zero-point energy; closed-shell steps only; machine-learned potential)

(barrier; kcal/mol)
CC[Si@H](O)[C@H](S)NC>>CC.CNC(S)[SiH]=O  68.0 ± 0.6
CC[SiH]1CCC=N1>>C1=CN=[SiH]C1.CC  75.9 ± 0.5
CCC(=S)/C(C)=N\O>>CC.Cc1[c-][s+]on1  76.3 ± 0.6
CC[C@](S)(CCl)[C@@H](C)O>>CC.CC(O)C(=S)CCl  79.8 ± 0.6
CC[N+](=N)[BH2-]/C(Cl)=N\C>>C/N=C(/Cl)[BH2-][N+]#N.CC  80.9 ± 2.1
CCC(=O)[C@H](C)[C@@H](C)O>>CC.C[C@H]1OC(=O)[C@@H]1C  83.8 ± 0.4
CCC1(N)C=NCCC1>>CC.N=C1C=NCCC1  102.0 ± 0.6
CC[C@]1(C)NCCC[C@H]1N>>CC.CC1=NCCCC1N  102.0 ± 0.7
CC[C@H]1C[C@@]2(C)C[C@H]2N1C>>CC.CN1C=C[C@@]2(C)C[C@@H]12  103.0 ± 2.1
CCNC(C=S)(CC)CF>>CC.CC/N=C(\C=S)CF  107.3 ± 0.7